Calculated reactions (gas phase, electronic energies; relative to separate molecules; from a machine-learned potential)

C=CC(=O)C[c:1]1ccc(C)c[cH:2]1.[N+](#[CH:3])[O-:4]>>C=CC(=O)C[C@:1]12C=CC(C)=C[C@H:2]1[O:4]N=[CH:3]2
formed C1–C3, C2–O4
barrier 1.10 ± 0.05 eV

CC[C@@:1]1(F)[C@H:2]([OH:3])[C@@H:4]1[Cl:5]>>CC/[C:1](F)=[CH:4]/[CH:2]=[O:3].[ClH:5]
broken C1–C2, O3–H6, C4–Cl5; formed Cl5–H6
barrier 1.37 ± 0.03 eV

C1CC(=[S:2])C1=[CH2:1].C[C@H]1O[C@@H:3]1OP>>C[C@H]1O[C@@:3]1(OP)[CH2:1]C1=C([SH:2])CC1
broken C3–H4; formed C1–C3, S2–H4
barrier 2.01 ± 0.04 eV

C1CC(=[S:2])C1=[CH2:1].C[C@H]1O[C@@H:3]1OP>>C[C@H]1O[C@@:3]1(OP)[S:2]C1=C([CH3:1])CC1
broken C3–H4; formed C1–H4, S2–C3
barrier 2.05 ± 0.04 eV

C[C@H]1O[C@@H]1O[PH2:3].S=C1CC[C:2]1=[CH2:1]>>C[C@H]1O[C@@H]1O[PH:3][C@@:2]1([CH3:1])CCC1=S
broken P3–H4; formed C1–H4, C2–P3
barrier 2.63 ± 0.04 eV

F[B:3](F)[F:4].O=C(O)CCC(C=[CH2:1])=[O:2]>>O=C(O)CC/C(=C/[CH2:1][F:4])[O:2][B:3](F)F
broken B3–F4; formed C1–F4, O2–B3
barrier 0.86 ± 0.04 eV

C[C:1](C#N)([OH:2])[P:3](C)C>>C[C:1](C#N)=[O:2].C[PH:3]C
broken C1–P3, O2–H4; formed P3–H4
barrier 2.02 ± 0.02 eV

C[C:1](O)(C#[N:2])[P:3](C)[CH3:4]>>C[C:1](O)=C=[NH:2].C[P:3]=[CH2:4]
broken C1–P3, C4–H5; formed N2–H5
barrier 2.63 ± 0.02 eV

CP(C)[C:1](C)([OH:2])[C:3]#[N:4]>>CP(C)[C:1](C)=[O:2].[C-:3]#[NH+:4]
broken C1–C3, O2–H5; formed N4–H5
barrier 2.66 ± 0.02 eV

CP(C)[C:1](C#N)([OH:2])[CH3:3]>>CP(C)[C:1](C#N)=[CH2:3].[OH2:2]
broken C1–O2, C3–H4; formed O2–H4
barrier 2.93 ± 0.02 eV

FCCC(C=[CH2:1])=[O:2].[FH:3]>>FCC/C(=C/[CH2:1][F:3])[OH:2]
broken F3–H4; formed C1–F3, O2–H4
barrier 1.05 ± 0.03 eV

C=C[C:1](CCF)=[O:2].[FH:3]>>C=C[C:1](CCF)([OH:2])[F:3]
broken F3–H4; formed C1–F3, O2–H4
barrier 1.42 ± 0.02 eV

O=C(CCF)[CH:2]=[CH2:1].[FH:3]>>O=C(CCF)[CH2:2][CH2:1][F:3]
broken F3–H4; formed C1–F3, C2–H4
barrier 2.05 ± 0.02 eV

O=C(CCF)[CH:2]=[CH2:1].[FH:3]>>O=C(CCF)[CH:2]([CH3:1])[F:3]
broken F3–H4; formed C1–H4, C2–F3
barrier 2.16 ± 0.02 eV

N#CC[C:1](C#N)([OH:2])[N+:3](=O)[O-:4]>>N#CC[C:1](C#N)=[O:2].O=[N:3][OH:4]
broken C1–N3, O2–H5; formed O4–H5
barrier 0.89 ± 0.03 eV

N#C[C:1](O)([CH2:2]C#N)[N+:3](=O)[O-:4]>>N#C/[C:1](O)=[CH:2]/C#N.O=[N:3][OH:4]
broken C1–N3, C2–H5; formed O4–H5
barrier 1.79 ± 0.03 eV

N#C[C:1](O)([CH2:2]C#N)[N+:3](=O)[O-:4]>>N#C/[C:1](O)=[CH:2]\C#N.O=[N:3][OH:4]
broken C1–N3, C2–H5; formed O4–H5
barrier 1.80 ± 0.03 eV

N#CC[C:1](O)(C#N)[N+:2]([O-])=[O:3]>>N#CC[C:1](O)(C#N)[O:3][N:2]=O
broken C1–N2; formed C1–O3
barrier 2.47 ± 0.03 eV

CC1=C[CH2:1][C@@H:2]2C[C@H:3]12>>CC1=[CH:3]C[CH2:2][CH:1]=C1
broken C1–H4, C2–C3; formed C2–H4
barrier 2.36 ± 0.01 eV

CC1=[CH:1][CH2:2][C@H:3]2C[C@@H:4]12>>CC1=[CH:4]C[CH:3]=[CH:2][CH2:1]1
broken C2–H5, C3–C4; formed C1–H5
barrier 2.39 ± 0.01 eV

CC1=C[CH2:1][C@H:2]2[CH2:3][C@@H:4]12>>C/C(C=[CH2:1])=[CH:4]/[CH:2]=[CH2:3]
broken C1–C2, C3–C4
barrier 2.40 ± 0.09 eV

CC1=CC[C@H:1]2[CH2:2][C@@H:3]12>>CC1=CC[C:1](=[CH2:2])[CH2:3]1
broken C1–H4, C2–C3; formed C3–H4
barrier 2.75 ± 0.09 eV

CC1=[CH:1]C[C@H:2]2[CH2:3][C@@H:4]12>>CC1=[CH:4][CH:3]=[CH:2]C[CH2:1]1
broken C2–C4, C3–H5; formed C1–H5
barrier 2.92 ± 0.01 eV

CC1=[CH:1]C[C@H:2]2[CH2:3][C@@H:4]12>>CC1=[CH:4][C:2](=[CH2:3])C[CH2:1]1
broken C2–H5, C3–C4; formed C1–H5
barrier 4.75 ± 0.01 eV